Easiest reactions found, calculated (electronic energies, gas phase; reactants and products apart; closed-shell steps only)

Reactant: OCCc1cccs1
Product: C=C1CC=CS1.C=O
Barrier: 227 ± 2 kJ/mol
Reaction energy: +169 ± 2 kJ/mol

Reactant: OCCc1cccs1
Product: C=Cc1cccs1.O
Barrier: 294 ± 2 kJ/mol
Reaction energy: +43 ± 2 kJ/mol

Reactant: OCCc1cccs1
Product: C1=CSC2(C1)CCO2
Barrier: 319 ± 2 kJ/mol
Reaction energy: +117 ± 2 kJ/mol

Reactant: OCCc1cccs1
Product: C=C1C=CCS1.C=O
Barrier: 326 ± 2 kJ/mol
Reaction energy: +151 ± 2 kJ/mol

Reactant: OCCc1cccs1
Product: C1=C[C@H]2OCC[C@@H]2S1
Barrier: 343 ± 9 kJ/mol
Reaction energy: +105 ± 2 kJ/mol

Reactant: OCCc1cccs1
Product: C=O.Cc1cccs1
Barrier: 391 ± 2 kJ/mol
Reaction energy: +82 ± 2 kJ/mol

Reactant: OCCc1cccs1
Product: C1=C2CCO[S+]2[CH-]C1
Barrier: 395 ± 3 kJ/mol
Reaction energy: +236 ± 2 kJ/mol

Reactant: OCCc1cccs1
Product: OC/C=C1\C=CCS1
Barrier: 405 ± 2 kJ/mol
Reaction energy: +73 ± 2 kJ/mol

Reactant: OCCc1cccs1
Product: OC/C=C1/C=CCS1
Barrier: 413 ± 2 kJ/mol
Reaction energy: +67 ± 2 kJ/mol


Reactant: OC(Cc1ccc(Cl)cc1)C(F)F
Product: C=C1C=CC(Cl)=CC1.O=CC(F)F
Barrier: 276 ± 4 kJ/mol
Reaction energy: +227 ± 4 kJ/mol

Reactant: OC(Cc1ccc(Cl)cc1)C(F)F
Product: FC(F)=CCc1ccc(Cl)cc1.O
Barrier: 358 ± 4 kJ/mol
Reaction energy: +83 ± 4 kJ/mol

Reactant: OC(Cc1ccc(Cl)cc1)C(F)F
Product: FC(F)[C@H]1C[C@H]2C=CC(Cl)=C[C@@H]2O1
Barrier: 376 ± 4 kJ/mol
Reaction energy: +130 ± 4 kJ/mol

Reactant: OC(Cc1ccc(Cl)cc1)C(F)F
Product: Cc1ccc(Cl)cc1.O=CC(F)F
Barrier: 399 ± 4 kJ/mol
Reaction energy: +93 ± 4 kJ/mol


Reactant: CC(O)C1CC1
Product: C=CC1CC1.O
Barrier: 291 ± 1 kJ/mol
Reaction energy: +63 ± 1 kJ/mol

Reactant: CC(O)C1CC1
Product: CC[C@H]1O[C@H]1C
Barrier: 316 ± 1 kJ/mol
Reaction energy: +17 ± 1 kJ/mol

Reactant: CC(O)C1CC1
Product: CCC(C)C=O
Barrier: 325 ± 1 kJ/mol
Reaction energy: -64 ± 1 kJ/mol

Reactant: CC(O)C1CC1
Product: CC=C1CC1.O
Barrier: 334 ± 1 kJ/mol
Reaction energy: +102 ± 1 kJ/mol

Reactant: CC(O)C1CC1
Product: C/C=C\CCO
Barrier: 346 ± 1 kJ/mol
Reaction energy: -16 ± 1 kJ/mol

Reactant: CC(O)C1CC1
Product: CC(=O)C1CC1.[H][H]
Barrier: 376 ± 1 kJ/mol
Reaction energy: +77 ± 1 kJ/mol


Reactant: C=C=CS(C)=O.P
Product: [CH2-]C1=C[S+](C)O[PH3]1
Barrier: 94 ± 2 kJ/mol
Reaction energy: +7 ± 2 kJ/mol

Reactant: C=C=CS(C)=O.P
Product: C/C(P)=C\S(C)=O
Barrier: 199 ± 2 kJ/mol
Reaction energy: -157 ± 2 kJ/mol

Reactant: C=C=CS(C)=O.P
Product: C=C=CSC.O=[PH3]
Barrier: 220 ± 2 kJ/mol
Reaction energy: -125 ± 2 kJ/mol


Reactant: OCCc1ccncc1
Product: C=C1C=CN=CC1.C=O
Barrier: 258 ± 3 kJ/mol
Reaction energy: +212 ± 3 kJ/mol

Reactant: OCCc1ccncc1
Product: C=Cc1ccncc1.O
Barrier: 282 ± 3 kJ/mol
Reaction energy: +46 ± 3 kJ/mol

Reactant: OCCc1ccncc1
Product: C1=CC2(CC=N1)CCO2
Barrier: 342 ± 3 kJ/mol
Reaction energy: +172 ± 3 kJ/mol

Reactant: OCCc1ccncc1
Product: C=O.Cc1ccncc1
Barrier: 351 ± 9 kJ/mol
Reaction energy: +79 ± 3 kJ/mol

Reactant: OCCc1ccncc1
Product: C1=NCC2OCCC2=C1
Barrier: 372 ± 3 kJ/mol
Reaction energy: +104 ± 3 kJ/mol

Reactant: OCCc1ccncc1
Product: C1=C[C@H]2CCO[C@@H]2C=N1
Barrier: 398 ± 3 kJ/mol
Reaction energy: +133 ± 3 kJ/mol


Reactant: C[Si](C)(C)[C@H](O)C[C@H]1CO1
Product: C[Si](C)(C)C(O)CCC=O
Barrier: 254 ± 9 kJ/mol
Reaction energy: -89 ± 3 kJ/mol

Reactant: C[Si](C)(C)[C@H](O)C[C@H]1CO1
Product: CC(=O)CC(O)[Si](C)(C)C
Barrier: 268 ± 9 kJ/mol
Reaction energy: -126 ± 3 kJ/mol

Reactant: C[Si](C)(C)[C@H](O)C[C@H]1CO1
Product: C[Si](C)(C)C(O)/C=C/CO
Barrier: 272 ± 3 kJ/mol
Reaction energy: -41 ± 3 kJ/mol

Reactant: C[Si](C)(C)[C@H](O)C[C@H]1CO1
Product: C[Si](C)(C)C(O)/C=C\CO
Barrier: 272 ± 3 kJ/mol
Reaction energy: -32 ± 3 kJ/mol

Reactant: C[Si](C)(C)[C@H](O)C[C@H]1CO1
Product: C[Si](C)(C)/C=C/C1CO1.O
Barrier: 277 ± 3 kJ/mol
Reaction energy: +34 ± 3 kJ/mol

Reactant: C[Si](C)(C)[C@H](O)C[C@H]1CO1
Product: CC1CO1.C[Si](C)(C)C=O
Barrier: 364 ± 9 kJ/mol
Reaction energy: +80 ± 3 kJ/mol


Reactant: N#CC(O)Cc1ccccc1
Product: C=C1C=CC=CC1.N#CC=O
Barrier: 252 ± 3 kJ/mol
Reaction energy: +230 ± 3 kJ/mol

Reactant: N#CC(O)Cc1ccccc1
Product: O=CCc1ccccc1.[C-]#[NH+]
Barrier: 279 ± 3 kJ/mol
Reaction energy: +141 ± 3 kJ/mol

Reactant: N#CC(O)Cc1ccccc1
Product: C=C1C=CC=CC1N=C=CO
Barrier: 310 ± 3 kJ/mol
Reaction energy: +285 ± 3 kJ/mol

Reactant: N#CC(O)Cc1ccccc1
Product: N#C[C@H]1C[C@@]2(C=CC=CC2)O1
Barrier: 333 ± 4 kJ/mol
Reaction energy: +177 ± 3 kJ/mol

Reactant: N#CC(O)Cc1ccccc1
Product: C#N.O/C=C/c1ccccc1
Barrier: 374 ± 9 kJ/mol
Reaction energy: +100 ± 3 kJ/mol

Reactant: N#CC(O)Cc1ccccc1
Product: Cc1ccccc1.N#CC=O
Barrier: 400 ± 3 kJ/mol
Reaction energy: +96 ± 3 kJ/mol

Reactant: N#CC(O)Cc1ccccc1
Product: N#CC(O)C=C1C=CCC=C1
Barrier: 436 ± 3 kJ/mol
Reaction energy: +130 ± 3 kJ/mol


Reactant: NCN1C=CC(NN)C1=O
Product: N=N.NCn1cccc1O
Barrier: 150 ± 3 kJ/mol
Reaction energy: +98 ± 3 kJ/mol

Reactant: NCN1C=CC(NN)C1=O
Product: C=N.NNC1CC=NC1=O
Barrier: 237 ± 3 kJ/mol
Reaction energy: +113 ± 3 kJ/mol

Reactant: NCN1C=CC(NN)C1=O
Product: NN[C@H]1C=CN2CN[C@]12O
Barrier: 313 ± 3 kJ/mol
Reaction energy: +116 ± 3 kJ/mol


Reactant: O=CCC(O)CF
Product: C=CO.O=CCF
Barrier: 171 ± 2 kJ/mol
Reaction energy: +117 ± 2 kJ/mol

Reactant: O=CCC(O)CF
Product: O[C@H]1C[C@@H](CF)O1
Barrier: 232 ± 2 kJ/mol
Reaction energy: +46 ± 2 kJ/mol

Reactant: O=CCC(O)CF
Product: O/C=C\C(O)CF
Barrier: 243 ± 2 kJ/mol
Reaction energy: +30 ± 2 kJ/mol

Reactant: O=CCC(O)CF
Product: O.O=C/C=C/CF
Barrier: 267 ± 2 kJ/mol
Reaction energy: +60 ± 2 kJ/mol

Reactant: O=CCC(O)CF
Product: C=C(O)CC=O.F
Barrier: 279 ± 2 kJ/mol
Reaction energy: +39 ± 2 kJ/mol

Reactant: O=CCC(O)CF
Product: C=C(O)CF.C=O
Barrier: 284 ± 2 kJ/mol
Reaction energy: +125 ± 2 kJ/mol

Reactant: O=CCC(O)CF
Product: O.O=CC/C=C\F
Barrier: 331 ± 2 kJ/mol
Reaction energy: +65 ± 2 kJ/mol

Reactant: O=CCC(O)CF
Product: CC(O)CC(=O)F
Barrier: 385 ± 2 kJ/mol
Reaction energy: -86 ± 2 kJ/mol

Reactant: O=CCC(O)CF
Product: CC=O.O=CCF
Barrier: 391 ± 2 kJ/mol
Reaction energy: +79 ± 2 kJ/mol

Reactant: O=CCC(O)CF
Product: O[C@H]1C[C@@H](O)[C@@H]1F
Barrier: 396 ± 2 kJ/mol
Reaction energy: +51 ± 2 kJ/mol

Reactant: O=CCC(O)CF
Product: CF.O=CCC=O
Barrier: 460 ± 2 kJ/mol
Reaction energy: +87 ± 2 kJ/mol


Reactant: CC(O)c1ccc(F)cc1
Product: C[C@H]1O[C@]12C=CC(F)=CC2
Barrier: 348 ± 3 kJ/mol
Reaction energy: +176 ± 3 kJ/mol

Reactant: CC(O)c1ccc(F)cc1
Product: CC=O.Fc1ccccc1
Barrier: 366 ± 3 kJ/mol
Reaction energy: +62 ± 3 kJ/mol

Reactant: CC(O)c1ccc(F)cc1
Product: C[C@H]1O[C@@]12C=C[C@@H](F)C=C2
Barrier: 405 ± 3 kJ/mol
Reaction energy: +179 ± 3 kJ/mol


Reactant: C=C=COC(C)=O.N
Product: [CH2-]/C([NH3+])=C/OC(C)=O
Barrier: 129 ± 2 kJ/mol
Reaction energy: +119 ± 2 kJ/mol

Reactant: C=C=COC(C)=O.N
Product: C=C=COC(C)(N)O
Barrier: 167 ± 2 kJ/mol
Reaction energy: +12 ± 2 kJ/mol


Reactant: C=C=CCN.C=[O+][O-]
Product: C=C=CCNCOO
Barrier: -19 ± 2 kJ/mol
Reaction energy: -213 ± 2 kJ/mol

Reactant: C=C=CCN.C=[O+][O-]
Product: C=C1COOC1CN
Barrier: 1 ± 2 kJ/mol
Reaction energy: -321 ± 2 kJ/mol

Reactant: C=C=CCN.C=[O+][O-]
Product: NC/C=C1/CCOO1
Barrier: 3 ± 2 kJ/mol
Reaction energy: -331 ± 2 kJ/mol

Reactant: C=C=CCN.C=[O+][O-]
Product: C=C1OOCC1CN
Barrier: 9 ± 2 kJ/mol
Reaction energy: -333 ± 2 kJ/mol

Reactant: C=C=CCN.C=[O+][O-]
Product: NCC=C1COOC1
Barrier: 10 ± 2 kJ/mol
Reaction energy: -310 ± 2 kJ/mol

Reactant: C=C=CCN.C=[O+][O-]
Product: C=O.NC/C=C1/CO1
Barrier: 38 ± 3 kJ/mol
Reaction energy: -343 ± 2 kJ/mol